Addition, calculated (gas phase, electronic energies; relative to the pair in contact; machine-learned potential)

(barrier, reaction energy; kcal/mol)
CC#[O+].O/C=C\c1ccc(Cl)cc1>>CC(=O)C1C=C(Cl)C=C/C1=C/C=[OH+]  1.2 ± 0.9  -2.6 ± 0.9
C#CC/C=C/O.C=[NH2+]>>C=[NH+]C(=C)C/C=C/O  32.8 ± 0.6  -35.2 ± 0.6
C=CO.C=[NH2+]>>[NH3+]CCC=O  1.0 ± 0.3  -33.9 ± 0.3
CC#[O+].CS(=O)(=O)/C=C/O>>CC(=O)[O+]=S(C)(=O)/C=C/O  1.5 ± 0.7  -4.6 ± 0.7
C=[O+]C.CC(=O)/C=C/O>>C[OH+]CO/C=C/C(C)=O  21.6 ± 0.4  -4.7 ± 0.4
O/C=C\C(F)F.[C-]#N>>N#CC([CH-]O)C(F)F  43.6 ± 0.6  41.6 ± 0.6
C=[NH2+].O/C=C\[SiH3]>>[NH3+]CC(O)C=[SiH2]  29.4 ± 0.5  -8.5 ± 0.4
CC#C/C=C\O.[NH4+]>>C/C([NH3+])=C\C=C/O  34.6 ± 0.5  -20.1 ± 0.5
CC(=O)C/C=C\O.[C-]#N>>CC(=O)CC(C#N)[CH-]O  32.9 ± 0.6  30.6 ± 0.6
C=[O+]C.O/C=C/C(F)F>>C[OH+]CO/C=C/C(F)F  26.2 ± 0.6  2.3 ± 0.6